Calculated reactions, lowest barriers found (electronic energies, gas phase; relative to separate molecules)

reaction, reaction energy, barrier (kJ/mol)
C=C1CPN1C.NC1=NC1Cl>>CN1PC[C@@]1(C)NC1=N[C@@H]1Cl  -88 ± 3  96 ± 4
C=C1CPN1C.NC1=NC1Cl>>C=C1CP(N/C(N)=C\Cl)N1C  -219 ± 3  156 ± 9
C=C1CPN1C.NC1=NC1Cl>>CN1PC[C@@]1(C)[C@]1(N)N=C1Cl  -66 ± 3  192 ± 3
C=C1CPN1C.NC1=NC1Cl>>CN1PC[C@@H]1CN1C(=N)[C@H]1Cl  -20 ± 3  203 ± 3